CC#N with 15 partners: lowest computed barriers found (electronic energies, gas phase; reactants and products apart; closed-shell steps only; machine-learned potential, ±0.5 kcal/mol)

barrier and reaction energy in kcal/mol
hydrazoic acid → CC(=N)N=[N+]=[N-]   23   -8
silane → C/C=N/[SiH3]   53   -18
hydrogen bromide → CC(=N)Br   32   -5
formonitrile oxide → Cc1ncno1   15   -53
phenol → CC(=N)C1C=CC=CC1=O   33   14
methanethiol → CSC(C)=N   50   -9
1,3-butadiene → CC1=NCC=CC1   31   -21
1-methoxybutadiene → COC1C=CCN=C1C   34   -14
aniline → CC(=N)C1C=CC=CC1=N   40   23
N,N-dimethylvinylamine → C=C=NC(C)N(C)C   35   8
trimethylamine → C=C=N.CN(C)C   37   28
pyrrole → CC1=N[C@@H]2C=C[C@H]1N2   40   24
phosphine → CC(=N)P   55   -4
ozone → CC1=NOOO1   19   -19
ammonia → CC(=N)N   59   -8